Calculated reactions, lowest barriers found (electronic energies, gas phase; products apart; from a machine-learned potential, ±2 kJ/mol)

From CNC(C)(C)OC=O

| product | barrier (kJ/mol) | reaction energy (kJ/mol) |
|---|---|---|
| CN=C(C)C.O=CO | 61 | 60 |
| CC(C)=O.CNC=O | 181 | 28 |
| C=C(C)NC.O=CO | 304 | 70 |